Partners for C=C: lowest computed barriers found (gas phase, no zero-point energy; reactants and products apart; closed-shell steps only; ±0.5 kcal/mol)

| partner | products | barrier (kcal/mol) | reaction energy (kcal/mol) |
|---|---|---|---|
| ammonia | CCN | 56 | -17 |
| nitrone | CN1CCCO1 | 13 | -32 |
| methyl hydroperoxide | CCOOC | 44 | -22 |
| nitric acid | ON1OCCO1 | 29 | -9 |
| phosphoric acid | CCOP(=O)(O)O | 29 | -18 |
| isoprene | CC1=CCCCC1 | 24 | -45 |
| phenol | CCC1C=CC=CC1=O | 34 | -8 |
| imidazole | C1=N[C@H]2CC[C@@H]1N2 | 28 | -8 |
| pyridine | C1=C[C@H]2CC[C@@H]1C=N2 | 29 | -7 |
| formic acid | CCOC=O | 36 | -18 |
| hydrazine | CCNN | 52 | -23 |
| performic acid | C1CO1.O=CO | 19 | -48 |
| boron trifluoride | FCCB(F)F | 36 | 16 |
| aniline | NC1=C[C@H]2C=C[C@@H]1CC2 | 36 | 0 |
| phosphine | CCP | 46 | -27 |
| 1,3-butadiene | C1=CCCCC1 | 23 | -44 |